[R]CS(=O)(=O)Cl with methyl vinyl ether (addition): computed barriers against R (gas phase, electronic energies; relative to separate molecules; lowest routes found; from a machine-learned potential, ±0.8 kcal/mol)

R = 4-methoxyphenyl: C=COC.COc1ccc(CS(=O)(=O)Cl)cc1 → COc1ccc(C=S(=O)(Cl)OC(C)OC)cc1

R,barrier / kcal/mol,reaction energy / kcal/mol
carbamoyl,33.5,+17.9
ethynyl,39.1,+16.9
isopropenyl,39.2,+21.0
4-methoxyphenyl,40.3,+21.7
chloro,43.0,+23.4
trimethylsilyl,43.3,+17.2
dihydroxyboryl,47.5,+21.9